Isomers by computed energy, kcal/mol (electronic energies, gas phase; best shapes found; machine-learned potential)

isomer,energy
C=N/C=C(\C)C(=C)N(C)OC,0.0
C=C(N(C)OC)C1(C)C=NC1,9.8 ± 0.8
CON(C)[C@H]1C[C@@H]2N=C[C@@]21C,13.4 ± 0.8

isomer,energy
C=C1SC[C@](S)(CCCl)[C@@H]1O,0.0
C/C(=C\O)SC/C(S)=C\CCl,16.9 ± 0.8
C=C(SC)C(O)C(=S)CCCl,17.3 ± 0.8

isomer,energy
CC(N)/C(Br)=N\O,0.0
C[C@H](N=O)[C@H](N)Br,9.8 ± 0.5
C[C@H](N)[C@@H](Br)N=O,15.2 ± 0.5

isomer,energy
CC1=C(C)SN=CN1,0.0
C=C1SN=CNC1C,3.9 ± 0.6
C=C1SN=CC1(C)N,5.9 ± 0.6
C=C1SNC=NC1C,11.9 ± 0.6
C=C1SNC(N)C1=C,14.8 ± 0.6
C/C(NC=N)=C1\CS1,18.5 ± 0.6
C=C1SN[C@H]2N[C@@]12C,23.7 ± 0.6
C[C@@]12SN[C@H]3N1[C@@]32C,35.6 ± 0.6
C=C1SNC=[NH+][C-]1C,37.4 ± 0.6
C=C(SN)C1(C)C=N1,46.8 ± 0.6

isomer,energy
CC[C@H]1NC[C@@H](C)O1,0.0
CC/C=N/CC(C)O,5.2 ± 0.6
C/C=C/NCC(C)O,10.1 ± 0.6

isomer,energy
C[C@]12OC[C@H](N=C1N)O2,0.0
CC1=C(N)N=C(O)CO1,1.0 ± 0.6
C=C1OCC(O)N=C1N,3.6 ± 0.6
C=C(OC)/C(N)=N\C=O,10.6 ± 0.6
C=C(OCC=O)C(=N)N,16.9 ± 0.6
NC1=C(CO)OCC=N1,19.3 ± 0.6
C=COCC(O)N=C=N,26.3 ± 0.6

isomer,energy
CC1=CC(N)CC1,0.0
CC/C(C)=C\C=N,9.7 ± 0.5
C/C=C(C)/C=C\N,12.4 ± 0.5
CC1(CC=N)CC1,19.8 ± 0.5

isomer,energy
CC1(Cl)CC=C1C=N,0.0
CC1(Cl)C=C/C1=C\N,4.6 ± 0.6
C[C@]1(Cl)C=C[C@@H]1C=N,5.2 ± 0.6
C/C(Cl)=C\C=C=CN,9.3 ± 0.6
CC1=CC=C1C(N)Cl,36.7 ± 0.6
C[C@]1(Cl)C=C[C@@H]1[C]N,38.7 ± 0.6

isomer,energy
C#CC#C/C=C\O,0.0
C#CC=C=CC=O,0.2 ± 0.3
C=C=C=C=C=CO,18.8 ± 0.3

isomer,energy
C=C1[C@@H]2CC[C@@H]2N[C@H]1C,0.0
C=C/C=C\C(=C)C(C)N,6.3 ± 0.6
C=C([C@H]1C=CC1)[C@H](C)N,17.5 ± 0.6
C[C@H](N)[C@@]12C[C@H]3C[C@@H]1[C@H]32,27.4 ± 0.6